Retro-[2+2] cycloaddition: 6 computed examples (gas phase, no zero-point energy; closed-shell steps only)

barrier in kcal/mol
- BrCN1COO1 → C=O.O=NCBr: 11.1 ± 2.0
- C=C(N)OC1(CN)CNN1 → C=C(N)OC(=N)CN.C=N: 51.3 ± 2.1
- C/C=C/[C@@]1(C)OC[C@@H]1C → C/C=C/C(C)=C/C.C=O: 51.6 ± 2.0
- C[C@@]12C=NS[C@@H]1/C(=C/N)C2=O → Cc1cnsc1.NC=C=C=O: 53.0 ± 0.8
- C[C@@]1(P)CO[C@@]1(C)F → C=C(C)P.CC(=O)F: 59.8 ± 0.6
- C[C@@H]1OC[C@@]1(N)S → C/C=C(\N)S.C=O: 65.9 ± 0.5